Calculated relative energies of isomers, kJ/mol (electronic energies, gas phase; best shapes found; ±3 kJ/mol)

isomer,energy
CC1=COC(=O)CC(Cl)C1,0
C=C1COC(=O)CC(Cl)C1,16
C=C(C)COC(=O)/C=C/Cl,68

isomer,energy
O=C1OC[SiH2]C1CCCO,0
O=C(/C=C/CCO)OC[SiH3],77
O=C(CC1CCO1)OC[SiH3],115

isomer,energy
O=CN(P)COC(O)CS,0
O[C@@H]1N(P)CO[C@]1(O)CS,17
O=C(CS)C(O)N(P)CO,44
O=CC(O)(CS)OCNP,57
OCN(P)C(O)/C(O)=C\S,74

isomer,energy
CO[C@@]1(F)CC[C@H](O)SC1=O,0
CO[C@@]1(F)CC[C@H](O)OC1=S,37
COC(F)(CCC=O)C(=O)S,37
COC(F)(CCC=O)C(O)=S,52
COC(F)(C/C=C/O)C(=O)S,67
COC(F)(C/C=C/O)C(O)=S,85